Calculated reaction path (electronic energies, gas phase; ±3 kJ/mol)

C=C(C#CCC=N)N=N → C=C=C=CCC=N.N#N (loss of nitrogen)

16
reactant, positions in Å
C -2.330 1.143 -1.682
C -1.616 0.023 -1.517
C -0.505 -0.111 -0.631
C 0.448 -0.356 0.075
C 1.578 -0.572 0.975
C 1.656 0.498 2.031
N 2.752 1.098 2.250
N -2.032 -1.112 -2.308
N -1.407 -2.182 -2.197
H -2.095 2.044 -1.137
H -3.156 1.135 -2.377
H 2.519 -0.585 0.427
H 1.459 -1.542 1.464
H 0.731 0.701 2.575
H 2.644 1.778 2.999
H -0.632 -2.093 -1.509

16
transition state, 56 kJ/mol above the reactant
C -2.460 1.404 -1.713
C -1.572 0.503 -1.299
C -0.521 0.454 -0.399
C 0.285 -0.468 -0.082
C 1.429 -0.869 0.767
C 1.641 0.110 1.886
N 2.788 0.615 2.089
N -1.757 -0.914 -2.036
N -1.051 -1.828 -1.797
H -2.464 2.404 -1.313
H -3.184 1.122 -2.463
H 2.345 -0.934 0.180
H 1.234 -1.859 1.185
H 0.759 0.344 2.485
H 2.761 1.249 2.885
H -0.221 -1.467 -0.937

16
product, -189 kJ/mol relative to the reactant
C -2.161 1.612 -1.222
C -1.254 0.735 -0.836
C -0.391 -0.122 -0.482
C 0.501 -1.029 -0.125
C 1.559 -0.823 0.924
C 1.405 0.456 1.683
N 2.372 1.275 1.784
N -2.381 -1.845 -2.904
N -1.623 -2.566 -2.574
H -2.213 2.597 -0.779
H -2.874 1.362 -1.996
H 2.550 -0.842 0.470
H 1.512 -1.660 1.628
H 0.427 0.628 2.140
H 2.099 2.079 2.345
H 0.484 -1.993 -0.621

Bond lengths, start to saddle to product (Å; atoms in order): C2–N8 1.44, 1.61, 3.49; N9–H16 1.04, 1.25, 2.93; C4–H16 2.59, 1.41, 1.08